Calculated relative energies of isomers, kJ/mol (gas phase, no zero-point energy; best shapes found)

| isomer | energy |
|---|---|
| C=C1CC(CN)OP1 | 0 |
| O=C1CNCC(P)C1 | 7 ± 2 |
| NCC(=O)/C=C\CP | 54 ± 2 |
| C=C(P)CC(=O)CN | 59 ± 2 |
| NCC1C=C(P)CO1 | 76 ± 2 |
| C=C1CC(O)(CN)P1 | 82 ± 2 |
| C=C(P)C/C(O)=C\N | 102 ± 2 |

| isomer | energy |
|---|---|
| C#CB1CCCC1(C)C | 0 |
| C=CCC(C)(C)B1C=C1 | 84 ± 3 |
| C#CBC(C)(C)CC=C | 114 ± 3 |

| isomer | energy |
|---|---|
| Fc1c[nH]cc1S | 0 |
| FC1=C(S)CN=C1 | 39 ± 2 |
| FC1=CNCC1=S | 40 ± 2 |
| FC1=CN=CC1S | 70 ± 2 |

| isomer | energy |
|---|---|
| CO[C@@H]1[C@H](C)CCN1C#[S+] | 0 |
| C=CCC[N+]1=C(S)COC1 | 2 ± 3 |
| C=CCCN(C#[S+])COC | 112 ± 3 |
| [CH2+]/C=C\CN(C=S)COC | 244 ± 9 |

| isomer | energy |
|---|---|
| N#CN1CSC=C1Cl | 0 |
| N#C[S+]1[CH-]C(Cl)=NC1 | 137 ± 2 |
| N#C[N+]1=CSC[C-]1Cl | 152 ± 2 |
| N#CN1CS[C]C1Cl | 156 ± 2 |
| C=[N+](C#N)/C(Cl)=C/[S-] | 183 ± 9 |

| isomer | energy |
|---|---|
| COC[C@H](C)[C@@H](Cl)C=O | 0 |
| CO[C@@H](C=O)[C@H](C)CCl | 3 ± 3 |
| CO[C@@H]1[C@H](C)[C@@H](Cl)[C@@H]1O | 31 ± 3 |

| isomer | energy |
|---|---|
| C=C=N/C(F)=C/C | 0 |
| C=C(F)N=C=CC | 8 ± 2 |
| C#C/N=C(/F)CC | 19 ± 2 |
| C=C=NC1(F)CC1 | 45 ± 2 |
| FC1CCC=C=N1 | 51 ± 2 |
| C#CN1[C@H](C)[C@@H]1F | 124 ± 2 |

| isomer | energy |
|---|---|
| C=C1CCCCCO1 | 0 |
| C=CC1(C)CCCO1 | 2 ± 1 |
| C=CC(=C)OCCC | 52 ± 1 |

| isomer | energy |
|---|---|
| C[C@@]12CC[C@@H](CCO1)C2 | 0 |
| C=C[C@@H]1CC[C@](C)(O)C1 | 26 ± 2 |
| CC1=CC(CCO)CC1 | 27 ± 2 |
| CC1=CCC(CCO)C1 | 29 ± 2 |
| C=C1CC(CC)CCO1 | 41 ± 2 |
| C=C1CCC(CCO)C1 | 48 ± 2 |
| C=C1CCC(C)CCO1 | 49 ± 2 |
| CC1(C)CCC=CCO1 | 55 ± 2 |

| isomer | energy |
|---|---|
| C[C@@H]1COCC[C@H]1C(=O)F | 0 |
| CC(C)C(CC=O)C(=O)F | 5 ± 3 |
| CC[C@@H](C(=O)F)[C@H](C)C=O | 15 ± 3 |
| C=C[C@@H](C(=O)F)[C@H](C)CO | 63 ± 3 |
| O=C[C@@H]1CCOC[C@H]1CF | 93 ± 3 |
| CC1COCC/C1=C(\O)F | 105 ± 3 |
| C/C=C\OCC/C=C(\O)F | 161 ± 3 |
| C=CCOCC/C=C(/O)F | 200 ± 3 |